Loss of isocyanic acid, calculated barrier and reaction energy (gas phase, electronic energies; products apart; closed-shell steps only; from a machine-learned potential, ±0.6 kcal/mol)

barrier, reaction energy in kcal/mol
C=C(Br)C(C)SC(N)=O | C=C(Br)C(C)S.N=C=O | 52.5 | 19.4
C=CC(SC#N)C(N)=O | C/C=C/SC#N.N=C=O | 58.6 | 14.9
CN(C)C(O)/C=C/C(N)=O | C=CC(O)N(C)C.N=C=O | 79.7 | 18.5
NCC(O)/C=C/C(N)=O | C=CC(O)CN.N=C=O | 81.8 | 17.3
NC(=O)C(O)/C=C/C(F)F | N=C=O.OC/C=C/C(F)F | 88.9 | 20.0
NC(=O)C(O)/C=C/S | N=C=O.OC/C=C/S | 101.3 | 20.1